Easiest reactions found, calculated (gas phase, no zero-point energy; products apart, ions in contact; closed-shell steps only)

reaction, barrier, reaction energy (eV)
O=C1CCCCC1CS>>C=S.OC1=CCCCC1  1.90 ± 0.03  +1.66 ± 0.03
O=C1CCCCC1CS>>C=C1CCCCC1=O.S  3.02 ± 0.03  +0.92 ± 0.03
O=C1CCCCC1CS>>OC1=C(CS)CCCC1  3.12 ± 0.03  +0.36 ± 0.03
O=C1CCCCC1CS>>OC1=CCCCC1CS  3.19 ± 0.03  +0.47 ± 0.03
O=C1CCCCC1CS>>C=CCC/C(O)=C\CS  3.44 ± 0.03  +1.44 ± 0.03
O=C1CCCCC1CS>>C=S.O=C1CCCCC1  3.72 ± 0.03  +1.24 ± 0.03
O=C1CCCCC1CS>>CCCCC1CSC1=O  3.97 ± 0.03  +0.31 ± 0.03
NOC1=C(Cl)OC(F)N1Cl>>NOC1=NC(F)OC1(Cl)Cl  0.47 ± 0.09  -1.88 ± 0.03
CB1[C@H](N)[C@@](C)(O)C[C@H]1S>>CB(CN)C(S)CC(C)=O  3.48 ± 0.03  +0.12 ± 0.03
CC(C)(C)[Br+]CCN>>CC(C)(C)Br.CC=[NH2+]  0.93 ± 0.02  -1.31 ± 0.02
CC(C)(C)[Br+]CCN>>CC(C)C[Br+]CCN  1.18 ± 0.03  +0.30 ± 0.03
CC(C)(C)[Br+]CCN>>C[Br+]C(C)(C)CCN  4.61 ± 0.13  +0.04 ± 0.03
B[C@H]1CCC[C@]1(Br)CF>>BBr.FCC1=CCCC1  0.37 ± 0.03  +0.05 ± 0.03
B[C@H]1CCC[C@]1(Br)CF>>C=C(Br)CCCCBF  1.61 ± 0.03  -1.56 ± 0.03
B[C@H]1CCC[C@]1(Br)CF>>BC1CCC=C1CF.Br  2.09 ± 0.03  +0.93 ± 0.03
B[C@H]1CCC[C@]1(Br)CF>>CCCC1(CF)[CH-]B[Br+]1  3.28 ± 0.03  +1.37 ± 0.03
C[C@H]1SCC=C(Cl)[C@@H]1C>>C=C/C(Cl)=C/C.CC=S  2.22 ± 0.03  +1.72 ± 0.03
C[C@H]1SCC=C(Cl)[C@@H]1C>>C/C=C(C)/C(Cl)=C\CS  3.18 ± 0.03  +0.84 ± 0.03
C[C@H]1SCC=C(Cl)[C@@H]1C>>C.CC1C=C(Cl)C=CS1  3.60 ± 0.03  +0.72 ± 0.03
C[C@H]1SCC=C(Cl)[C@@H]1C>>CC1=C=CCSC1C.Cl  3.62 ± 0.03  +2.19 ± 0.03
C=C1/C(=N\CC)C[SiH2]C1C>>C=NC1=C(CC)C(C)[SiH2]C1  2.91 ± 0.03  0.00 ± 0.03
CN/N=C(\C#N)CN>>C=C(C#N)/N=N/C.N  2.64 ± 0.03  +0.73 ± 0.02
CN/N=C(\C#N)CN>>C/N=N/C1(CN)C=N1  2.76 ± 0.09  +1.81 ± 0.02
CN/N=C(\C#N)CN>>C=N.CNN=C=C=N  3.10 ± 0.02  +2.89 ± 0.02
CN/N=C(\C#N)CN>>CN=C=C(CN)N=N  3.55 ± 0.02  +1.29 ± 0.02